Calculated reactions (gas phase, no zero-point energy; relative to separate molecules; closed-shell steps only; from a machine-learned potential)

reactant: CC[C@H]1CS[C@@H:1]([F:2])[CH2:3]O1
product: CCC1CS[CH:1]=[CH:3]O1.[FH:2]
bonds: broken C1-F2, C3-H4; formed F2-H4
barrier: 59 ± 1 kcal/mol

reactant: C[CH2:1][C@H:2]1CS[C@@H](F)C[O:3]1
product: C/[CH:1]=[CH:2]/CSC(F)C[OH:3]
bonds: broken C1-H4, C2-O3; formed O3-H4
barrier: 72 ± 1 kcal/mol

reactant: CC[C@H:1]1[CH2:2]S[C@@H](F)C[O:3]1
product: CC/[CH:1]=[CH:2]/SC(F)C[OH:3]
bonds: broken C1-O3, C2-H4; formed O3-H4
barrier: 75 ± 1 kcal/mol

reactant: CC[C@@H]1OC[C@H:3](F)[S:2][CH2:1]1
product: CCC(OC[CH2:3]F)[CH:1]=[S:2]
bonds: broken C1-H4, S2-C3; formed C3-H4
barrier: 81 ± 2 kcal/mol

reactant: CC[C@@H]1OC[C@H:3]([F:4])[S:2][CH2:1]1
product: CCC(OC[CH:3]=[S:2])[CH2:1][F:4]
bonds: broken C1-S2, C3-F4; formed C1-F4
barrier: 87 ± 1 kcal/mol

reactant: CC[C@H]1CS[C@@H:1](F)[CH2:2][O:3]1
product: CCC(CS[C:1](F)=[CH2:2])[OH:3]
bonds: broken C1-H4, C2-O3; formed O3-H4
barrier: 94 ± 1 kcal/mol

reactant: N#CSC[BH2-:1]OC=[N+]=[C:2]=C=S
product: N#CSC[BH:1]O/C=N\[CH:2]=C=S
bonds: broken B1-H3; formed H3-C2
barrier: 2 ± 2 kcal/mol

reactant: C=C(F)N=[C:1]=C.O=[N:2]CC(S)S
product: C=C(F)[N-][C:1](=C)[N+:2](=O)CC(S)S
bonds: formed C1-N2
barrier: 12 ± 1 kcal/mol

reactant: C=C=NC(F)=[CH2:1].O=[N:2]CC(S)S
product: C=C=[N+]=C(F)[CH2:1][N:2]([O-])CC(S)S
bonds: formed C1-N2
barrier: 18 ± 1 kcal/mol

reactant: C=C(F)N=[C:2]=[CH2:1].O=NCC(S)[SH:3]
product: C=C(F)/N=[C:2](/[CH3:1])[S:3]C(S)CN=O
bonds: broken S3-H4; formed C1-H4, C2-S3
barrier: 31 ± 1 kcal/mol

reactant: C=C[CH:1](C=[CH2:2])[CH2:3][CH2:4]Cl
product: C=C/[CH:1]=C/[CH3:2].Cl[CH:4]=[CH2:3]
bonds: broken C1-C3, C4-H5; formed C2-H5
barrier: 58 ± 1 kcal/mol

reactant: C=CC(C[CH2:3]Cl)[CH:2]=[CH2:1]
product: C=C[C@@H]1C[C@H:3](Cl)[C@@H:2]1[CH3:1]
bonds: broken C3-H4; formed C1-H4, C2-C3
barrier: 70 ± 2 kcal/mol

reactant: C=CC([CH:2]=[CH2:1])[CH2:3][CH2:4]Cl
product: C=CC([CH2:2][CH3:1])/[CH:3]=[CH:4]/Cl
bonds: broken C3-H5, C4-H6; formed C1-H6, C2-H5
barrier: 80 ± 1 kcal/mol

reactant: C=CC(C[CH2:3]Cl)[CH:2]=[CH2:1]
product: C=C[C@@H]1C[C@H:3](Cl)[C@H:2]1[CH3:1]
bonds: broken C3-H4; formed C1-H4, C2-C3
barrier: 96 ± 1 kcal/mol

reactant: ClCCC(C=[CH2:3])[CH:2]=[CH2:1]
product: ClCC[C@H]1C=[CH:3][C@@H:2]1[CH3:1]
bonds: broken C3-H4; formed C1-H4, C2-C3
barrier: 103 ± 1 kcal/mol

reactant: ClCCC(C=[CH2:3])[CH:2]=[CH2:1]
product: ClCCC1C=[CH:3][CH2:1][CH2:2]1
bonds: broken C3-H4; formed C1-C3, C2-H4
barrier: 105 ± 1 kcal/mol

reactant: C=C(C)/[CH:1]=C(\C)[CH:2](S)[CH2:3][CH3:4]
product: C=C(C)[CH2:1]/C(C)=[CH:2]\S.[CH2:3]=[CH2:4]
bonds: broken C2-C3, C4-H5; formed C1-H5
barrier: 64 ± 1 kcal/mol

reactant: CC(/C=[C:2](\C)C(S)[CH2:3]C)=[CH2:1]
product: CC(=C[C@:2]1(C)[C@@H](S)[C@@H:3]1C)[CH3:1]
bonds: broken C3-H4; formed C1-H4, C2-C3
barrier: 70 ± 1 kcal/mol

reactant: C=[C:1](/C=C(/C(S)CC)[CH3:3])[CH3:2]
product: C=[C:1]=CC(C(S)CC)=[CH2:3].[CH4:2]
bonds: broken C1-C2, C3-H4; formed C2-H4
barrier: 94 ± 1 kcal/mol

reactant: CN[C@@H](C)C[C@:1](C(C)C)([NH2:2])[F:3]
product: CNC(C)C[C:1](C(C)C)=[NH:2].[FH:3]
bonds: broken C1-F3, N2-H4; formed F3-H4
barrier: 43 ± 1 kcal/mol

reactant: CC1=NC(=O)C(=[CH2:2])C(=[CH2:1])C1
product: CC1=NC(=O)C2=C(C1)[CH2:1][CH2:2]2
bonds: formed C1-C2
barrier: 43 ± 1 kcal/mol

reactant: C=CC/N=C(\F)[O:1][CH2:2][CH2:3]C
product: C=CC/N=C(\F)[OH:1].C[CH:3]=[CH2:2]
bonds: broken O1-C2, C3-H4; formed O1-H4
barrier: 69 ± 1 kcal/mol

reactant: CCCO/[C:4](F)=N/[CH2:3][CH:2]=[CH2:1]
product: CCCO[C:4]1(F)N=[CH:3][CH2:2][CH2:1]1
bonds: broken C3-H5; formed C1-C4, C2-H5
barrier: 78 ± 2 kcal/mol

reactant: C=C[CH2:1]/[N:2]=C(\F)OCCC
product: C=C[CH-:1]/[NH+:2]=C(\F)OCCC
bonds: broken C1-H3; formed N2-H3
barrier: 87 ± 1 kcal/mol

reactant: CCCO/[C:4](F)=N/[CH2:3][CH:2]=[CH2:1]
product: CCCO[C@@:4]1(F)N=[CH:3][C@@H:2]1[CH3:1]
bonds: broken C3-H5; formed C1-H5, C2-C4
barrier: 98 ± 2 kcal/mol

reactant: C[CH:3]([S:2]C#[CH:1])[OH:4]
product: C(=[CH2:1])=[S:2].C[CH:3]=[O:4]
bonds: broken S2-C3, O4-H5; formed C1-H5
barrier: 28 ± 1 kcal/mol

reactant: O[CH:3]([S:2]C#[CH:1])[CH3:4]
product: C(=[CH2:1])=[S:2].O[CH:3]=[CH2:4]
bonds: broken S2-C3, C4-H5; formed C1-H5
barrier: 40 ± 1 kcal/mol

reactant: C#C[S:1][CH:2](C)[OH:3]
product: C#C[SH:1].C[CH:2]=[O:3]
bonds: broken S1-C2, O3-H4; formed S1-H4
barrier: 43 ± 1 kcal/mol

reactant: C[CH:3](O)[S:2]C#[CH:1]
product: C[CH:3](O)[CH:1]=C=[S:2]
bonds: broken S2-C3; formed C1-C3
barrier: 48 ± 1 kcal/mol

reactant: CCCC[C@]1(C)C[C@H:1]([SH:2])[PH:3]1
product: CCCCC(C)(C[CH:1]=[S:2])[PH2:3]
bonds: broken C1-P3, S2-H4; formed P3-H4
barrier: 60 ± 1 kcal/mol

reactant: CCCC[C@@]1(C)P[C@@H:2]([SH:3])[CH2:1]1
product: CCCCC(C)(P[CH:2]=[S:3])[CH3:1]
bonds: broken C1-C2, S3-H4; formed C1-H4
barrier: 73 ± 1 kcal/mol

reactant: CC(C)[C@H:1]1[CH2:2][C@@:3](C=O)(CN)[O:4]1
product: CC(C)[CH:1]=[CH2:2].NC[C:3](C=O)=[O:4]
bonds: broken C1-O4, C2-C3
barrier: 59 ± 1 kcal/mol

reactant: CC(C)[C@H:1]1[CH2:2][C@@:3](C=O)(CN)[O:4]1
product: CC(C)[CH:1]=[O:4].NC[C:3](C=O)=[CH2:2]
bonds: broken C1-C2, C3-O4
barrier: 61 ± 1 kcal/mol

reactant: C1PN[CH:2]=[CH:1]1.CCC(S)C[OH:3]
product: CC[C@@H](S)C[O:3][C@H:1]1CPN[CH2:2]1
bonds: broken O3-H4; formed C1-O3, C2-H4
barrier: 60 ± 1 kcal/mol

reactant: C1=CN[PH:1]C1.CCC(S)[CH2:2][OH:3]
product: C1=CN[P:1]([OH:3])C1.CCC(S)[CH3:2]
bonds: broken P1-H4, C2-O3; formed P1-O3, H4-C2
barrier: 84 ± 1 kcal/mol

reactant: C1PN[CH:2]=[CH:1]1.CC[CH:3](S)CO
product: CC[C@@:3](S)(CO)[C@@H:1]1CPN[CH2:2]1
bonds: broken C3-H4; formed C1-C3, C2-H4
barrier: 88 ± 1 kcal/mol